Isomers, calculated energies in kJ/mol (electronic energies, gas phase; best shapes found; from a machine-learned potential, ±3 kJ/mol)

| isomer | energy |
|---|---|
| C[C@H]1[C@H](CS)SCN1CN | 0 |
| C/C(=C\CS)N(CN)CS | 70 |
| C/C(CCS)=[N+](\CN)C[S-] | 107 |
| C/C(CCS)=[N+](/CN)C[S-] | 121 |
| C/C(=C\CS)[NH+](CN)C[S-] | 160 |

| isomer | energy |
|---|---|
| CC(C)(C)/[NH+]=C/C(N)=O | 0 |
| CC(C)(C)/N=C/C(=[NH2+])O | 36 |
| CC1(C)C[NH+]1/C=C(/N)O | 120 |
| CC(C)(C)[NH+]=C=C([NH3+])[O-] | 212 |

| isomer | energy |
|---|---|
| CSN(S)C(C)(F)CO | 0 |
| C/S(=N\S)C(C)(F)CO | 121 |
| C[SH+]N([S-])C(C)(F)CO | 148 |
| [CH2-][SH+]N(S)C(C)(F)CO | 205 |

| isomer | energy |
|---|---|
| C/C(F)=C(\C)[C@H](C)[C@@H](O)CCl | 0 |
| C=C(CCF)[C@H](C)[C@@H](O)CCl | 28 |
| C[C@H]([C@@H](O)CCl)[C@]1(C)C[C@@H]1F | 48 |